Calculated reactions (gas phase, no zero-point energy; reactants and products apart; closed-shell steps only; from a machine-learned potential)

C[SH:3].O=C(O)Cc1cc[n:2][cH:1]c1 → C[S:3][CH:1]1C=C(CC(=O)O)C=C[NH:2]1 (addition): broken S3–H4; formed C1–S3, N2–H4; Ea = 32.5 ± 0.9 kcal/mol, reaction energy 4.3 ± 0.8 kcal/mol

C[SH:3].O[C:1](Cc1ccncc1)=[O:2] → C[S:3][C:1](O)(Cc1ccncc1)[OH:2] (addition): broken S3–H4; formed C1–S3, O2–H4; Ea = 38.4 ± 0.8 kcal/mol, reaction energy 1.3 ± 0.8 kcal/mol

C[SH:3].O=[C:1](Cc1ccncc1)[OH:2] → C[S:3][C:1](=O)Cc1ccncc1.[OH2:2] (exchange): broken C1–O2, S3–H4; formed C1–S3, O2–H4; Ea = 42.7 ± 0.8 kcal/mol, reaction energy 0.5 ± 0.8 kcal/mol

Fc1ccc(/C=[CH:1]/[CH2:2][OH:3])cc1 → Fc1ccc(C=[CH2:1])cc1.[CH2:2]=[O:3] (loss of formaldehyde): broken C1–C2, O3–H4; formed C1–H4; Ea = 72.5 ± 2.2 kcal/mol, reaction energy 20.1 ± 0.8 kcal/mol

Fc1ccc(/C=[CH:1]/C[OH:2])[cH:3]c1 → FC1=C[CH2:3]/C(=C\[CH:1]2C[O:2]2)C=C1 (rearrangement): broken O2–H4; formed C1–O2, C3–H4; Ea = 86.7 ± 0.8 kcal/mol, reaction energy 42.2 ± 0.8 kcal/mol

O[CH2:1]/C=C/c1ccc(F)c[cH:2]1 → O/[CH:1]=C/C=C1\C=CC(F)=C[CH2:2]1 ([1,5] hydrogen shift): broken C1–H3; formed C2–H3; Ea = 95.8 ± 0.8 kcal/mol, reaction energy 24.9 ± 0.8 kcal/mol

OC/[CH:1]=C/[c:2]1cc[c:3](F)cc1 → OC[C:1]1=C[C@@:2]12C=C[C@H:3](F)C=C2 (rearrangement): broken C1–H4; formed C1–C2, C3–H4; Ea = 113.3 ± 1.0 kcal/mol, reaction energy 63.4 ± 0.8 kcal/mol

CN(C)C[C:1](O)=[O:2].[FH:3] → CN(C)C[C:1](O)([OH:2])[F:3] (addition): broken F3–H4; formed C1–F3, O2–H4; Ea = 36.2 ± 0.6 kcal/mol, reaction energy -1.7 ± 0.6 kcal/mol

CN(C)C[C:1](=O)[OH:2].[FH:3] → CN(C)C[C:1](=O)[F:3].[OH2:2] (exchange): broken C1–O2, F3–H4; formed C1–F3, O2–H4; Ea = 39.0 ± 0.6 kcal/mol, reaction energy 7.4 ± 0.6 kcal/mol

C[N:1](CC(=O)O)[CH3:2].[FH:3] → C[NH:1]CC(=O)O.[CH3:2][F:3] (exchange): broken N1–C2, F3–H4; formed N1–H4, C2–F3; Ea = 70.0 ± 0.6 kcal/mol, reaction energy 9.0 ± 0.6 kcal/mol

C1CC(CC(=[O:1])[OH:2])C1.C=C[C:4](OC)=[CH2:3] → C=C[C:4](OC)([O:1]C(CC1CCC1)=[O:2])[CH3:3] (addition): broken O2–H5; formed O1–C4, H5–C3; Ea = 26.9 ± 0.6 kcal/mol, reaction energy -10.5 ± 0.6 kcal/mol

C/[C:1](O)=C(/Cl)[NH2:2].CCC(Cl)=[C:3]=[O:4] → CC/C(Cl)=[C:3](\[C:1](C)(O)C(Cl)=[NH:2])[OH:4] (addition): broken N2–H5; formed C1–C3, H5–O4; Ea = 15.1 ± 0.8 kcal/mol, reaction energy -25.7 ± 0.8 kcal/mol

C/C(=C(\N)Cl)[OH:1].CC[C:2](Cl)=[C:3]=O → CC[CH:2](Cl)[C:3](=O)[O:1]/C(C)=C(/N)Cl (addition): broken O1–H4; formed O1–C3, H4–C2; Ea = 35.0 ± 0.8 kcal/mol, reaction energy -36.4 ± 0.8 kcal/mol

C/C(O)=C(/Cl)[NH2:1].CC[C:2](Cl)=[C:3]=O → CC[CH:2](Cl)[C:3](=O)[NH:1]/C(Cl)=C(\C)O (addition): broken N1–H4; formed N1–C3, H4–C2; Ea = 35.8 ± 0.8 kcal/mol, reaction energy -45.7 ± 0.8 kcal/mol

C/[C:1](O)=[C:2](\N)Cl.CC[C:3](Cl)=C=[O:4] → CC[C@@:3]1(Cl)[C][O:4][C@:2](N)(Cl)[C@:1]1(C)O ([3+2] cycloaddition): formed C1–C3, C2–O4; Ea = 40.3 ± 0.8 kcal/mol, reaction energy 12.2 ± 0.8 kcal/mol

BrCCC(Br)([C:2]#[N:1])[C:3]#C[SH:4] → BrCCC1(Br)[C:2](=[NH:1])[C:3]1=C=[S:4] (rearrangement): broken S4–H5; formed N1–H5, C2–C3; Ea = 34.3 ± 0.7 kcal/mol, reaction energy 17.8 ± 0.7 kcal/mol

N#C[C:1](C#[C:3]S)(CCBr)[Br:2] → N#C[C:1](=C=[C:3](S)[Br:2])CCBr ([1,3] shift of a group): broken C1–Br2; formed Br2–C3; Ea = 40.2 ± 2.1 kcal/mol, reaction energy -5.8 ± 0.7 kcal/mol

N#C[C:1](C#C[SH:3])(CCBr)[Br:2] → N#C[C:1](=C=C=[S:3])CCBr.[BrH:2] (loss of hydrogen bromide): broken C1–Br2, S3–H4; formed Br2–H4; Ea = 41.3 ± 0.7 kcal/mol, reaction energy 8.0 ± 0.7 kcal/mol

N#C[C:1](C#CS)([Br:2])[CH2:3]CBr → N#C/[C:1](C#CS)=[CH:3]\CBr.[BrH:2] (loss of hydrogen bromide): broken C1–Br2, C3–H4; formed Br2–H4; Ea = 45.2 ± 2.2 kcal/mol, reaction energy 9.4 ± 0.7 kcal/mol

N#CC(Br)(CCBr)[C:1]#C[SH:2] → N#CC(Br)(CCBr)[CH:1]=C=[S:2] (rearrangement): broken S2–H3; formed C1–H3; Ea = 47.1 ± 0.7 kcal/mol, reaction energy -16.3 ± 0.7 kcal/mol